Calculated barriers for different R in [R]c1ccc[nH]1 with hydrogen cyanide (addition) (electronic energies, gas phase; relative to separate molecules; lowest routes found; ±0.6 kcal/mol)

R = acetyl: C#N.CC(=O)c1ccc[nH]1 → CC(=O)[C@H]1C=C[C@H](C#N)N1

barrier, reaction energy (kcal/mol)
fluoro: 45.0, -9.1
carboxy: 52.2, +7.3
trifluoromethyl: 47.5, -0.5
H: 44.9, +1.7
ethynyl: 49.6, +7.5
formyl: 53.5, +9.6
hydroxy: 45.5, -4.3
acetyl: 52.1, +8.6
mercapto: 47.0, +1.5
vinyl: 48.6, +6.0